Computed reactions, easiest found (gas phase, no zero-point energy; reactants and products apart; closed-shell steps only)

C[C@]1(Cl)C[C@H]2CN21

| product | barrier (kJ/mol) | reaction energy (kJ/mol) |
|---|---|---|
| CC1=NC=CC1.Cl | 181 ± 2 | -95 ± 2 |
| C=C1CC2CN12.Cl | 184 ± 2 | 100 ± 2 |
| CC1=CC2CN12.Cl | 204 ± 2 | 127 ± 2 |
| C=CC/N=C(\C)Cl | 214 ± 9 | -65 ± 2 |

OC1=C=CCNC1(F)S

| product | barrier (kJ/mol) | reaction energy (kJ/mol) |
|---|---|---|
| O=C1C=CCNC1(F)S | 112 ± 3 | -209 ± 3 |
| F.OC1=C=CCNC1=S | 134 ± 3 | -6 ± 3 |
| F.OC1=C=CCN=C1S | 172 ± 3 | 22 ± 3 |
| O[C@]12C=CCN[C@@]1(F)S2 | 178 ± 3 | -168 ± 3 |
| C=CC#CO.N=C(F)S | 187 ± 3 | 52 ± 3 |
| OC1=C=CCN=C1F.S | 203 ± 3 | 55 ± 3 |
| C#C/C(O)=C(/F)S.C=N | 215 ± 3 | 93 ± 3 |

CC1=C[C@H](C)[C@H]1N

| product | barrier (kJ/mol) | reaction energy (kJ/mol) |
|---|---|---|
| C/C=C/C(C)=C/N | 109 ± 2 | -55 ± 2 |
| C/C=C\C(C)=C/N | 199 ± 2 | -46 ± 2 |

CC1=CC(C)OCO1

| product | barrier (kJ/mol) | reaction energy (kJ/mol) |
|---|---|---|
| C/C=C\C(C)=O.C=O | 163 ± 1 | 85 ± 1 |
| C=C/C=C(/C)OCO | 296 ± 1 | 58 ± 1 |
| C=C=CC(C)OCO | 364 ± 1 | 131 ± 1 |
| C[C@H]1OCO[C@@H]2C[C@H]12 | 388 ± 2 | 78 ± 1 |
| C/C=C/C(C)OC=O | 397 ± 1 | -31 ± 1 |

CC(=S)N=C=C=N

| product | barrier (kJ/mol) | reaction energy (kJ/mol) |
|---|---|---|
| C=C=S.N#CC=N | 172 ± 3 | -52 ± 2 |
| C=C([S-])/N=C/C#[NH+] | 207 ± 9 | 96 ± 9 |
| CC(=S)/N=C/C#N | 282 ± 2 | -177 ± 2 |

C[Si]1(S)CC1.NC1=N[C]CC1

| product | barrier (kJ/mol) | reaction energy (kJ/mol) |
|---|---|---|
| C[Si@]1(S)CC[C@]1(N)CCC#N | 67 ± 3 | -355 ± 3 |

O=C(O)CNOC(F)(F)F

| product | barrier (kJ/mol) | reaction energy (kJ/mol) |
|---|---|---|
| N=CC(=O)O.OC(F)(F)F | 231 ± 3 | -90 ± 3 |
| C=NC(=O)O.OC(F)(F)F | 271 ± 3 | -79 ± 3 |
| C=N.O=C(O)OC(F)(F)F | 278 ± 3 | -55 ± 3 |
| C=NOC(F)(F)F.O.[C-]#[O+] | 289 ± 3 | 120 ± 3 |
| OC(O)=CNOC(F)(F)F | 311 ± 3 | 85 ± 3 |
| O.O=C=CNOC(F)(F)F | 331 ± 3 | 179 ± 3 |
| CNOC(F)(F)F.O=C=O | 338 ± 3 | -23 ± 3 |

Oc1cc(OC(F)(F)F)ccn1

| product | barrier (kJ/mol) | reaction energy (kJ/mol) |
|---|---|---|
| O=c1cc(OC(F)(F)F)cc[nH]1 | 158 ± 4 | 1 ± 4 |
| O=C1CC(OC(F)(F)F)=CC=N1 | 310 ± 4 | 97 ± 4 |
| O=C(F)F.Oc1cc(F)ccn1 | 311 ± 4 | 39 ± 4 |
| O=C1C=C(OC(F)(F)F)CC=N1 | 447 ± 4 | 94 ± 4 |